Computed reactions, easiest found (gas phase, no zero-point energy; machine-learned potential)

Start: C=C([BH2-][PH2+]C1=NCC1=O)SC
1. CSC12[BH2-][PH2]=C=[N+]1CC(=O)C2; activation energy 39.8 ± 0.8 kcal/mol; energy change -9.7 ± 0.8 kcal/mol
2. C=C([BH2-]PC1=[NH+]CC1=O)SC; activation energy 47.3 ± 0.8 kcal/mol; energy change -1.7 ± 0.8 kcal/mol
3. CS[C@H]1BO[C@]2(CN=C2P)C1; activation energy 84.2 ± 0.8 kcal/mol; energy change -48.9 ± 0.8 kcal/mol
4. C=C([BH2-][PH2+]C1=NC1C=O)SC; activation energy 85.9 ± 2.2 kcal/mol; energy change 15.8 ± 0.8 kcal/mol
5. C=C([BH2-][PH2]=C1N=CC1=[OH+])SC; activation energy 98.6 ± 0.8 kcal/mol; energy change 42.6 ± 0.8 kcal/mol